Lowest calculated barriers found (gas phase, no zero-point energy; reactants and products apart; closed-shell steps only; from a machine-learned potential)

C/C(=C\N)SN.S=NC1C=C1S
→ C[C@](C=N)(SN)SN[C@@H]1C=C1S: Ea = 11 ± 1 kcal/mol; reaction energy -34 ± 1 kcal/mol
→ CC(CN)(SN)S/N=C1C=C/1S: Ea = 17 ± 1 kcal/mol; reaction energy -37 ± 1 kcal/mol

N[C@H]1NC[C@]1(F)Cl
→ N=CNCC(F)Cl: Ea = 50 ± 1 kcal/mol; reaction energy -16 ± 1 kcal/mol
→ N[C@H](Cl)[C@@]1(F)CN1: Ea = 51 ± 1 kcal/mol; reaction energy +3 ± 1 kcal/mol
→ N=CC(F)(Cl)CN: Ea = 56 ± 1 kcal/mol; reaction energy -8 ± 1 kcal/mol
→ Cl.NC1=C(F)CN1: Ea = 64 ± 1 kcal/mol; reaction energy +25 ± 1 kcal/mol
→ Cl.NC1NC=C1F: Ea = 64 ± 1 kcal/mol; reaction energy +28 ± 1 kcal/mol
→ C=N.N/C=C(\F)Cl: Ea = 72 ± 1 kcal/mol; reaction energy +22 ± 1 kcal/mol
→ F.NC1NC=C1Cl: Ea = 72 ± 1 kcal/mol; reaction energy +20 ± 1 kcal/mol
→ N[C@]1(F)NC[C@H]1Cl: Ea = 81 ± 1 kcal/mol; reaction energy -8 ± 1 kcal/mol

CC(=O)[C@@H]1[C@H]2C=C[C@H]21
→ CC(=O)C1C=CC=C1: Ea = 30 ± 2 kcal/mol; reaction energy -45 ± 1 kcal/mol
→ CC(=O)/C=C1\C=CC1: Ea = 57 ± 2 kcal/mol; reaction energy -21 ± 1 kcal/mol
→ C/C(O)=C/C1=CC=C1: Ea = 60 ± 2 kcal/mol; reaction energy +20 ± 1 kcal/mol
→ C=C(O)[C@@H]1[C@H]2C=C[C@H]21: Ea = 68 ± 1 kcal/mol; reaction energy +12 ± 1 kcal/mol
→ CC(=O)C1=CCC=C1: Ea = 71 ± 1 kcal/mol; reaction energy -49 ± 1 kcal/mol

BCC=O.FC1(Cl)CN=N1
→ BC[C@H](O)N1N=C[C@]1(F)Cl: Ea = 41 ± 1 kcal/mol; reaction energy -12 ± 1 kcal/mol

CCO/N=C(\C)SC
→ C=C.CSC(C)N=O: Ea = 67 ± 1 kcal/mol; reaction energy +38 ± 1 kcal/mol
→ C=C(N=O)SC.CC: Ea = 80 ± 2 kcal/mol; reaction energy +39 ± 1 kcal/mol

FC(F)(F)[C@@H]1[C@H]2C=C[C@H]21
→ FC(F)(F)C1C=CC=C1: Ea = 29 ± 2 kcal/mol; reaction energy -46 ± 1 kcal/mol
→ FC(F)(F)/C=C1\C=CC1: Ea = 63 ± 2 kcal/mol; reaction energy -19 ± 1 kcal/mol
→ FC(F)(F)C1=CCC=C1: Ea = 71 ± 1 kcal/mol; reaction energy -47 ± 1 kcal/mol

COCC(=O)/C=C(/O)C(F)F
→ COC/C(O)=C/C(O)=C(F)F: Ea = 39 ± 1 kcal/mol; reaction energy +14 ± 1 kcal/mol
→ COCC(=O)CC(=O)C(F)F: Ea = 60 ± 1 kcal/mol; reaction energy -5 ± 1 kcal/mol
→ C=C(O)/C=C(/O)C(F)F.C=O: Ea = 66 ± 1 kcal/mol; reaction energy +18 ± 1 kcal/mol
→ COCC(=O)C#CC(F)F.O: Ea = 84 ± 1 kcal/mol; reaction energy +39 ± 1 kcal/mol

CC1CN=C1S.CPC(=O)SS
→ CPC(O)(SS)N1CC(C)=C1S: Ea = 37 ± 1 kcal/mol; reaction energy +4 ± 1 kcal/mol
→ CP[C@](O)(SS)[C@]1(S)N=C[C@H]1C: Ea = 50 ± 1 kcal/mol; reaction energy -4 ± 1 kcal/mol